Calculated relative energies of isomers, kcal/mol (gas phase, no zero-point energy; best shapes found; machine-learned potential)

COCc1ccc(CC(=O)O)[nH]1  0.0
COCC1C=CC(CC(=O)O)=N1  16.6 ± 0.8
CO/C=C/C=C\C(=N)CC(=O)O  26.7 ± 0.8

CC(=O)/C(Cl)=C/S  0.0
C/C(O)=C(\Cl)C=S  1.4 ± 0.5
C/C(O)=C(/Cl)C=S  4.7 ± 0.5
C=C(O)/C(Cl)=C/S  11.6 ± 0.5
OC1=C(Cl)C(S)C1  20.3 ± 0.5
C/C(O)=C(/Cl)[C]S  39.1 ± 0.5
C=C([O-])C(Cl)C=[SH+]  63.6 ± 2.1

N=C=C(O)C(N)Br  0.0
N[C@H](Br)[C@@]1(O)C=N1  5.6 ± 0.5
NC(Br)C([O-])=C=[NH2+]  9.6 ± 0.5

C/C=C1/C[SiH](Br)CN=C1C  0.0
CCC1=C(C)N=C(Br)[SiH2]C1  36.0 ± 0.7
C/C=C1/C[SiH2]C(Br)N=C1C  37.1 ± 0.7
C=CC1=C(C)NC(Br)[SiH2]C1  37.6 ± 0.7
CC1=C(C(C)Br)C[SiH2]C=N1  39.1 ± 0.7
C/C=C1/C[SiH2]C(Br)=[NH+][C-]1C  62.1 ± 0.7

CC#Cc1ccc(B(O)O)[nH]1  0.0
CC#CC1=NC(B(O)O)C=C1  19.1 ± 0.8
CC#CC1C=CC(B(O)O)=N1  24.6 ± 0.8

C=CCN1C(=O)CC1C  0.0
C[C@H]1CC2=NC[C@@H](C1)O2  14.3 ± 0.6
C=CC/N=C(\C)CC=O  15.0 ± 0.6
C=CCNC(C)C=C=O  22.4 ± 0.6
C=CCOC1=NC(C)C1  23.1 ± 0.6